Lowest calculated barriers found (gas phase, no zero-point energy; products apart, ions in contact; closed-shell steps only; machine-learned potential)

reactant: C=C(C)CPOC(=O)C(=C)N
product: C=C(N)C1OCC(C)=CPO1
barrier: 295 ± 3 kJ/mol
reaction energy: +78 ± 3 kJ/mol

reactant: C=C(C)CPOC(=O)C(=C)N
product: C=C(C)CPO.C=C1NC1=O
barrier: 303 ± 3 kJ/mol
reaction energy: +260 ± 3 kJ/mol

reactant: C=C(C)CPOC(=O)C(=C)N
product: C=C(C)CPO/C(O)=C1\CN1
barrier: 360 ± 3 kJ/mol
reaction energy: +243 ± 3 kJ/mol


reactant: CC[C@@]1(F)C(C)=C2C[C@@H]1CO2
product: CC[C@]1(F)[C@@H]2CC(=O)[C@@]1(C)C2
barrier: 85 ± 9 kJ/mol
reaction energy: -279 ± 3 kJ/mol

reactant: CC[C@@]1(F)C(C)=C2C[C@@H]1CO2
product: CCC1=C(C)C2=[O+]CC1C2.[F-]
barrier: 185 ± 3 kJ/mol
reaction energy: +178 ± 3 kJ/mol


reactant: CC(C)(C)O[N+](=O)[SiH2]Cl
product: CC(C)(C)O/N=[O+]/[SiH2]Cl
barrier: 81 ± 3 kJ/mol
reaction energy: -37 ± 3 kJ/mol

reactant: CC(C)(C)O[N+](=O)[SiH2]Cl
product: COC(C)(C)[N+](=O)[SiH2]Cl
barrier: 278 ± 9 kJ/mol
reaction energy: -28 ± 3 kJ/mol


reactant: C=C(C)CC(C)N[SiH3]
product: C/C=N\[SiH3].C=C(C)C
barrier: 214 ± 2 kJ/mol
reaction energy: +95 ± 2 kJ/mol

reactant: C=C(C)CC(C)N[SiH3]
product: C[C@@H]1C[SiH2]N[C@@H](C)C1
barrier: 216 ± 2 kJ/mol
reaction energy: -107 ± 2 kJ/mol

reactant: C=C(C)CC(C)N[SiH3]
product: C=C(C)C.C=CN[SiH3]
barrier: 250 ± 2 kJ/mol
reaction energy: +81 ± 2 kJ/mol

reactant: C=C(C)CC(C)N[SiH3]
product: C=C(C)/C=C/C.N[SiH3]
barrier: 281 ± 2 kJ/mol
reaction energy: +51 ± 2 kJ/mol

reactant: C=C(C)CC(C)N[SiH3]
product: C/C=N/[SiH3].C=C(C)C
barrier: 409 ± 3 kJ/mol
reaction energy: +83 ± 2 kJ/mol

reactant: C=C(C)CC(C)N[SiH3]
product: C=C(C)C(C)CN[SiH3]
barrier: 451 ± 2 kJ/mol
reaction energy: +11 ± 2 kJ/mol


reactant: C/N=C(/C)C1ON=C1Br
product: C/N=C(C)\C=C(/Br)N=O
barrier: 142 ± 3 kJ/mol
reaction energy: +17 ± 3 kJ/mol

reactant: C/N=C(/C)C1ON=C1Br
product: C/N=C(/C)C=O.N#CBr
barrier: 144 ± 9 kJ/mol
reaction energy: -122 ± 3 kJ/mol

reactant: C/N=C(/C)C1ON=C1Br
product: C=N[C@@]1(C)[C@H]2ON[C@]21Br
barrier: 226 ± 3 kJ/mol
reaction energy: +103 ± 3 kJ/mol


reactant: CNCCC=O
product: C=CO.C=NC
barrier: 175 ± 2 kJ/mol
reaction energy: +119 ± 2 kJ/mol

reactant: CNCCC=O
product: CN1CCC1O
barrier: 202 ± 2 kJ/mol
reaction energy: +39 ± 2 kJ/mol

reactant: CNCCC=O
product: CNC/C=C/O
barrier: 304 ± 2 kJ/mol
reaction energy: +39 ± 2 kJ/mol

reactant: CNCCC=O
product: CNC/C=C\O
barrier: 308 ± 2 kJ/mol
reaction energy: +17 ± 2 kJ/mol

reactant: CNCCC=O
product: OC1CCNC1
barrier: 328 ± 2 kJ/mol
reaction energy: -28 ± 2 kJ/mol